Loss of methanol, calculated barrier and reaction energy (gas phase, no zero-point energy; products apart; closed-shell steps only)

(barrier, reaction energy; kcal/mol)
- COC(=O)CC(=O)O → CO.O=C1CC(=O)O1: 55.6 ± 0.3, 35.2 ± 0.3
- COC/C=C/CO → C=C=CCO.CO: 79.9 ± 0.3, 26.4 ± 0.3
- COC(C[SiH3])C(C)C → CC(C)=CC[SiH3].CO: 70.5 ± 0.6, 14.4 ± 0.6
- CON(C)C(C)(N)O → C=NC(C)(N)O.CO: 62.2 ± 0.6, -16.0 ± 0.6
- C=CC(=C=C(C)N)OC → C=CC#CC(C)=N.CO: 46.5 ± 0.6, 16.3 ± 0.6
- COC(O)(C=N)CN(C)C → CN(C)CC(=O)C=N.CO: 52.6 ± 0.7, 15.8 ± 0.7
- C=C1[C@@H](C)C[C@]1(N)OC → C=C1C(=N)CC1C.CO: 55.7 ± 0.6, 15.1 ± 0.6
- CO[C@@H](N)[C@](C)(N)Br → CC(N)(Br)C=N.CO: 66.7 ± 0.6, 18.5 ± 0.6
- COC(N)CSC=O → CO.N=CCSC=O: 58.0 ± 0.6, 17.9 ± 0.6
- CCC/C(C)=C(\O)OC → CCCC(C)=C=O.CO: 43.2 ± 0.4, 14.2 ± 0.4
- COCC(=O)O → CO.O=C1CO1: 67.0 ± 0.2, 44.4 ± 0.2
- O=C(O)CO → CO.O=C=O: 79.3 ± 0.2, -2.5 ± 0.2